Calculated reactions (gas phase, electronic energies)

reaction, barrier (kJ/mol)
C=CCCP1NN1C >> C=CCC/P=[NH+]/[N-]C  126 ± 2
C=CCCP1NN1C >> C=CCCP(=N)=NC  147 ± 9
C=CCCP1NN1C >> CC1CCP2N(C)N12  228 ± 2
C#C[C@@H]([SiH3])[C@@H](C)N >> C=C=C[SiH3].CC=N  193 ± 2
C#C[C@@H]([SiH3])[C@@H](C)N >> C=C=C[SiH3].C=CN  228 ± 2
C#C[C@@H]([SiH3])[C@@H](C)N >> C#C/C([SiH3])=C\C.N  233 ± 2
C#C[C@@H]([SiH3])[C@@H](C)N >> C#C[C@H]1[SiH2]N[C@@H]1C.[H][H]  267 ± 2
C#C[C@@H]([SiH3])[C@@H](C)N >> CC1C=C([SiH3])CN1  321 ± 2
C=C/C(C=S)=C(/C)C(C)C >> C/C=C(/C=S)C(C)=C(C)C  158 ± 3
C=C/C(C=S)=C(/C)C(C)C >> C[C@@H]1C(C=S)=CCC[C@@H]1C  319 ± 9
C=C/C(C=S)=C(/C)C(C)C >> CC1=C(C=S)CCCC1C  394 ± 3